Easiest reactions found, calculated (electronic energies, gas phase; relative to the pair in contact; products in contact; from a machine-learned potential)

**C=[NH2+].COC/C=C\C#N**
* COC/C=C\C#[N+]CN, barrier 19 ± 3 kJ/mol   energy change 13 ± 3 kJ/mol
* C[NH2+]C(C#N)/C=C/OC, barrier 99 ± 3 kJ/mol   energy change -32 ± 3 kJ/mol
* C=[NH+]C(CC#N)COC, barrier 233 ± 3 kJ/mol   energy change -63 ± 3 kJ/mol


**C/C=C\C#N.[CH2-]C#N**
* CC([CH-]C#N)CC#N, barrier 26 ± 2 kJ/mol   energy change -72 ± 2 kJ/mol
* C/C=C/CC#N.[C-]#N, barrier 255 ± 3 kJ/mol   energy change -61 ± 2 kJ/mol


**C=C[O-].N#C/C=C/c1ccc(C(F)(F)F)cc1**
* C=CO.N#C/[C-]=C/c1ccc(C(F)(F)F)cc1, barrier 41 ± 5 kJ/mol   energy change 39 ± 5 kJ/mol
* C=COC(C#N)[CH-]c1ccc(C(F)(F)F)cc1, barrier 62 ± 5 kJ/mol   energy change 47 ± 5 kJ/mol
* C=COC1C=C(/C=C/C#N)[CH-]C=C1C(F)(F)F, barrier 90 ± 5 kJ/mol   energy change 75 ± 5 kJ/mol


**N#C/C=C/CF.[N-]=[N+]=[N-]**
* N#C[C@@H]1N=N[N-][C@H]1CF, barrier 62 ± 3 kJ/mol   energy change -19 ± 3 kJ/mol
* N#C[C@@H]1[N-]N=N[C@H]1CF, barrier 62 ± 3 kJ/mol   energy change -19 ± 3 kJ/mol
* N#C[CH-]/C=C\F.[N-]=[N+]=N, barrier 84 ± 3 kJ/mol   energy change 82 ± 3 kJ/mol
* N#C/C=C/CN=[N+]=[N-].[F-], barrier 113 ± 3 kJ/mol   energy change 27 ± 3 kJ/mol
* FC/C=C/c1nn[n-]n1, barrier 131 ± 3 kJ/mol   energy change -90 ± 3 kJ/mol
* N#C[C@@H]1[N-][C@H]1CF.N#N, barrier 171 ± 3 kJ/mol   energy change -64 ± 3 kJ/mol
* N#C/C(=C/CF)[N+](=[N-])[NH-], barrier 222 ± 3 kJ/mol   energy change 193 ± 3 kJ/mol


**C=CC/C=C\C#N.[OH-]**
* [CH2-]C(O)C/C=C\C#N, barrier 55 ± 2 kJ/mol   energy change 44 ± 2 kJ/mol


**C[Si](C)(C)/C=C\C#N.O=[N+]=O**
* C[Si](C)(C)C=C=C=N[N+](=O)O, barrier 203 ± 3 kJ/mol   energy change 96 ± 3 kJ/mol